Isomers by computed energy, kcal/mol (gas phase, electronic energies; best shapes found)

CCN1CCBOC1C  0.0
CCN(BCC=O)CC  6.2 ± 0.6
CCN(CC)C1CBO1  19.8 ± 0.6
CC[N+](CC)=C1C[BH2-]O1  23.5 ± 0.6

C#CC#COC(=C)CC  0.0
C#CC1=[C-][O+]=C(CC)C1  16.9 ± 0.4
CCC1=[O+][C-]=C=C=CC1  63.8 ± 0.4

O=C1CCCC(Cl)O1  0.0
O=C(O)CC/C=C\Cl  5.7 ± 0.6
O=C(O)CC/C=C/Cl  6.9 ± 0.6
O=CCCCC(=O)Cl  8.8 ± 0.6
OC1=CCCC(Cl)O1  16.6 ± 0.6
O=C=CCCC(O)Cl  27.2 ± 0.6

CP(C)CC(=O)CC(O)Cl  0.0
CP(C)/C=C(\O)CC(O)Cl  9.1 ± 0.7
CP(C)C/C(O)=C\C(O)Cl  14.8 ± 0.7

C=C1S[C@@H](C)[C@]1(O)N=C=O  0.0
C#C[C@@]1(O)N=C(O)S[C@H]1C  17.8 ± 0.7
C#C[C@@](O)(N=C=O)[C@H](C)S  19.3 ± 0.7

O=C(O)CCC(=O)CC(O)Br  0.0
O=C(O)CCC(=O)C(O)CBr  3.8 ± 0.8
OC(Br)/C=C1/CCC(O)(O)O1  19.0 ± 0.8
OC(Br)CC1=CCC(O)(O)O1  21.0 ± 0.8
OC1=CC[C@@](O)(C[C@H](O)Br)O1  26.4 ± 0.8

C#CC1(C)NN=CC1=O  0.0
C=C=C(C)NN=C=C=O  37.0 ± 0.6
C#CC1(C)NN=C=C1O  65.0 ± 0.6

O=C(C[C@@H]1CO1)C[C@H](O)[N+](=O)[O-]  0.0
O=NO[C@@H](O)CC(=O)C[C@@H]1CO1  0.3 ± 0.8
O=C(C/C(O)=[N+](/[O-])O)CC1CO1  11.0 ± 0.8

C=N/N=C(\OP)C(C)C  0.0
C=[N+](/N=C/C(C)C)P[O-]  2.2 ± 0.6
C=[N+](P)/N=C(\[O-])C(C)C  6.2 ± 0.6
C/N=N/[C@@]1(OP)C[C@@H]1C  19.9 ± 0.6

C=CC/C(F)=N/C(=O)ON  0.0
NOC1=N[C@@]2(F)C[C@H]2CO1  17.9 ± 0.7
C=CC/C(F)=N/C1(O)NO1  22.8 ± 0.7
NOC1=N[C@@]2(F)C[C@@H]2CO1  57.7 ± 0.7